Calculated relative energies of isomers, kJ/mol (electronic energies, gas phase; best shapes found)

isomer,energy
CC/C(=N\O)C(C)C,0
CC/C(=[NH+]\[O-])C(C)C,42 ± 2
CCC(NO)=C(C)C,63 ± 2

isomer,energy
C[C@@H]1CPO[C@H](C)N1,0
CC(=O)NC(C)CP,18 ± 2
C/C=N/C(C)CPO,34 ± 2
CCNC(C)CP=O,50 ± 2
CC1CPOCCN1,60 ± 2
C=CNC(C)CPO,74 ± 2
C=CCPOC(C)N,82 ± 2
C=COPCC(C)N,103 ± 2
C[C@H](C=P)N[C@@H](C)O,142 ± 2

isomer,energy
C=NC1COC=N1,0
C1=N[C@@H]2CO[C@H]1N2,21 ± 2
[C-]#[N+]C1COCN1,59 ± 2

isomer,energy
C=C1CC(S)(OC)SO1,0
C=C(CC(=S)OC)OS,10 ± 3
COC(=S)C/C(C)=[O+]/[S-],55 ± 3
C=C(/C=C(\S)OC)OS,76 ± 3

isomer,energy
[O-]/[PH+]=C\C1=CC1,0
C1CC12C1OP12,17 ± 2
C1=C(C2OP2)C1,51 ± 2
P=[O+][CH-]C1=CC1,126 ± 9

isomer,energy
C/N=C/C(C)(O)F,0
CC(F)/C=[N+](\C)[O-],194 ± 2
C/C(F)=C/N(C)O,210 ± 2